Computed reactions, easiest found (electronic energies, gas phase; reactants and products apart)

Start: C=C(C)C(C)PCO
- CC=C(C)C.OC=P: activation energy 44 ± 1 kcal/mol; ΔE = 18 ± 1 kcal/mol
- C=C(C)C(C)P.C=O: activation energy 55 ± 1 kcal/mol; ΔE = 21 ± 1 kcal/mol  (loss of formaldehyde)
- C=PC(C)C(=C)C.O: activation energy 57 ± 1 kcal/mol; ΔE = 10 ± 1 kcal/mol  (loss of water)
- C[C@H]1CP(CO)[C@H]1C: activation energy 63 ± 2 kcal/mol; ΔE = -3 ± 1 kcal/mol
- C[C@H]1COCP[C@@H]1C: activation energy 69 ± 1 kcal/mol; ΔE = -11 ± 1 kcal/mol
- C=C(C)C(C)[PH](=C)O: activation energy 69 ± 1 kcal/mol; ΔE = 0 ± 1 kcal/mol  ([1,2] shift of a group)
- C[C@H]1COCP[C@H]1C: activation energy 73 ± 1 kcal/mol; ΔE = -10 ± 1 kcal/mol

---

Start: CN(C)CN[SiH3]
- C=N.CN(C)[SiH3]: activation energy 41 ± 1 kcal/mol; ΔE = 22 ± 1 kcal/mol
- CN(C)C=N.[SiH4]: activation energy 61 ± 1 kcal/mol; ΔE = 27 ± 1 kcal/mol
- CN(C)/C=N\[SiH3].[H][H]: activation energy 82 ± 1 kcal/mol; ΔE = 24 ± 1 kcal/mol  (loss of hydrogen)
- CN1CN[SiH2]C1.[H][H]: activation energy 83 ± 1 kcal/mol; ΔE = 16 ± 1 kcal/mol  (loss of hydrogen)

---

Start: C/C=C1\N=CC(C)N([SiH3])N1C
- C/C=C1\[N-]C=C(C)N([SiH3])[NH+]1C: activation energy 54 ± 1 kcal/mol; ΔE = 30 ± 1 kcal/mol  (hydrogen shift)
- C/C=C1\[N-]CC(C)[N+](=[SiH2])N1C: activation energy 54 ± 2 kcal/mol; ΔE = 43 ± 2 kcal/mol  ([1,4] hydrogen shift)
- CCC1=NC=C(C)N([SiH3])N1C: activation energy 66 ± 1 kcal/mol; ΔE = -12 ± 1 kcal/mol  ([1,5] hydrogen shift)
- C=NC(=C/C)/N=C\C(C)N[SiH3]: activation energy 75 ± 1 kcal/mol; ΔE = -9 ± 1 kcal/mol

---

Start: N=C(NN)C(N)Br
- Br.N=CC(=N)NN: activation energy 25 ± 1 kcal/mol; ΔE = 18 ± 1 kcal/mol  (loss of hydrogen bromide)
- N/N=C(/N)C(N)Br: activation energy 50 ± 1 kcal/mol; ΔE = -2 ± 1 kcal/mol  ([1,3] hydrogen shift)
- NN/C(N)=C(/N)Br: activation energy 63 ± 1 kcal/mol; ΔE = 12 ± 1 kcal/mol  ([1,3] hydrogen shift)

---

Start: C/C=C\N=S.CCC(Br)OBr
- C[C@H](/C=N\S)CC[C@H](Br)OBr: activation energy 46 ± 2 kcal/mol; ΔE = -34 ± 2 kcal/mol  (addition)

---

Start: COC(C)(CN)CN=S
- C=NS.CO/C(C)=C/N: activation energy 31 ± 2 kcal/mol; ΔE = 9 ± 2 kcal/mol
- C=C(CN)OC.C=NS: activation energy 32 ± 2 kcal/mol; ΔE = 7 ± 2 kcal/mol
- C/C(=C/N=S)CN.CO: activation energy 49 ± 2 kcal/mol; ΔE = 9 ± 2 kcal/mol  (loss of methanol)
- COC(C)(/C=N/S)CN: activation energy 51 ± 2 kcal/mol; ΔE = -18 ± 2 kcal/mol  ([1,3] hydrogen shift)
- C/C(=C/N)CN=S.CO: activation energy 71 ± 2 kcal/mol; ΔE = 11 ± 2 kcal/mol  (loss of methanol)